Hydrogen shift, carried by another molecule, calculated (electronic energies, gas phase; relative to the pair in contact; products in contact; closed-shell steps only; ±0.6 kcal/mol)

reaction energy in kcal/mol
O=C(F)C[N+](=O)[O-].[Br-] → O=[N+]([O-])/C=C(/O)F.[Br-]: 4.3
CC(=O)CC(=O)F.[Cl-] → CC(=O)/C=C(\O)F.[Cl-]: 6.9
N#CCCC(=O)F.[Br-] → N=C=CCC(=O)F.[Br-]: 28.7
C=CCCC(=O)F.[Br-] → C=CC/C=C(/O)F.[Br-]: 14.6
CC#[O+].CC(=O)CC(=O)F → C=C=O.CC(=[OH+])CC(=O)F: 16.3
O=C(F)CC1CC1.[Cl-] → O/C(F)=C/C1CC1.[Cl-]: 14.2
CC(=O)NCC(=O)F.[C-]#N → C/C(O)=N/CC(=O)F.[C-]#N: 12.3
C=C(C)CC(=O)F.[Br-] → C=C(C)/C=C(\O)F.[Br-]: 14.6
N#CCCC(=O)F.[Cl-] → N#CC/C=C(\O)F.[Cl-]: 12.1
CSCC(=O)F.[Cl-] → CS/C=C(/O)F.[Cl-]: 10.2
N#CCCC(=O)F.[Br-] → Br.N#C[CH-]CC(=O)F: 54.5
NCC(=O)F.[C-]#N → N/C=C(\O)F.[C-]#N: 10.8